Easiest calculated reactions found for CC(Br)c1ccco1, by partner (gas phase, no zero-point energy; relative to separate molecules; ±0.03 eV)

| partner | products | barrier (eV) | reaction energy (eV) |
|---|---|---|---|
| phosphine | C[C@H](Br)[C@@]1(P)C=CCO1 | 1.76 | -0.09 |
| phenol | C[C@H](Br)[C@@]1([C@@H]2C=CC=CC2=O)CC=CO1 | 1.80 | 0.58 |
| furan | C[C@H](Br)[C@]12C=C[C@H](O1)[C@H]1OC=C[C@H]12 | 1.27 | 0.03 |
| hydrogen cyanide | C[C@H](Br)[C@@]12C=C[C@@H](C=N1)O2 | 1.33 | 0.58 |
| vinyl alcohol | C[C@H](Br)[C@]1(CC=O)CC=CO1 | 1.50 | -0.65 |
| hydrogen chloride | C[C@H](Br)[C@]1(Cl)C=CCO1 | 1.10 | -0.06 |
| borane | B[C@]1([C@@H](C)Br)CC=CO1 | -0.04 | -0.63 |
| methylborane | CB[C@H]1C=CO[C@@H]1[C@H](C)Br | 0.26 | -0.72 |